Calculated reaction energies (electronic energies, gas phase; products apart, ions in contact; ±0.5 kcal/mol)

Reactions of N=C=NC(Br)CN

| product | reaction energy (kcal/mol) | kind |
|---|---|---|
| N#C/N=C\C[NH3+].[Br-] | 5.8 | loss of bromide |
| N=C(Br)/N=C/CN | 4.1 | [1,3] shift of a group |
| Br.N#C/N=C/CN | 13.6 | loss of hydrogen bromide |
| N=C=NC1C[NH2+]1.[Br-] | 39.0 | loss of bromide |
| N#CN.N/C=C\Br | 10.7 |  |
| N=C1NCC(Br)N1 | -21.1 |  |